Isomers by computed energy, kcal/mol (gas phase, no zero-point energy; best shapes found; ±0.6 kcal/mol)

CC(C)C(=S)N(O)CCl  0.0
C/C=C(\SC)N(O)CCl  13.1
CC/C(SC)=[N+](/O)[CH-]Cl  47.6

---

CC1(C)COP(=O)([O-])O1  0.0
CC1COP(=O)([O-])OC1  1.5
C=C(C)COP(=O)([O-])O  7.3
CC1(O)COP(=O)([O-])C1  10.5
[CH-]=C(C)COP(=O)(O)O  64.6
C=C(C)OP1([O-])(O)CO1  73.2